Addition, calculated reaction energy (gas phase, no zero-point energy; relative to separate molecules; closed-shell steps only; ±0.6 kcal/mol)

(reaction energy; kcal/mol)
BC.CC(=C=O)c1cccs1 → CBO/C=C(/C)c1cccs1: -63
CBC.CC(=C=O)C#N → CB(C)N=C=C(C)C=O: -43
BO.C=C(C)CC=C=O → CC(CBO)CC=C=O: -33
CC(=C=O)C=O.O=[O+][O-] → CC(=C=O)C(=O)OOO: -62
N=Cc1ccco1.[CH2-][S+](C)C → [CH2-][S+](C)CC(N)c1ccco1: -17
CS.N#Cc1ccc(CC=C=O)cc1 → CSC(=O)CCc1ccc(C#N)cc1: -38
CC=C=O.c1c[nH]cn1 → C/C=C(\O)C1C=NC=N1: -3
CC#CC(C)=C=O.NN → CC(=C=O)/[C-]=C(/C)[NH2+]N: 30
CC(=O)CCC=C=O.CS → CS/C(O)=C/CCC(C)=O: -16
CC(Cl)=C=O.S → C/C(Cl)=C(/O)S: -21
COCC=C=O.CS → COCCC(=O)SC: -36
C=P.O=C=CCCCl → C=PC(=O)CCCCl: -29
CCCC=C=O.c1c[nH]cn1 → CCCCC(=O)C1C=NC=N1: -12
C=CC=C.O=C=CCB(O)O → C=CC(C)C(=O)/C=C/B(O)O: -25
F.O=C=CCCl → O/C(F)=C/CCl: -8
C=P.O=C=CCBr → PCOC#CCBr: 17
CC(=O)O.O=C=CCB(O)O → C=C(O)OC(=O)CCB(O)O: -3
C=CC=C.CC(=O)CCC=C=O → C=C=CCC(C)(O)CCC=C=O: 4
N#CCC=C=O.S → N=C(S)CC=C=O: -8
C=C(C)CC=C=O.O=CO → CC(CC=C=O)COC=O: -15
N#CCCC=C=O.O → N=C(O)CCC=C=O: -9
CC=C=O.CS → CCC(=O)CS: -29
F.O=C=CCc1ccc(F)cc1 → O=C=CC[C@H]1C=CC(F)=C[C@@H]1F: 21
CC=C=O.FB(F)F → C=C/C=[O+]\[B-](F)(F)F: -12
F.NCCC=C=O → NCCC(F)C=O: -13